[1,2] shift of a group: 12 computed examples (gas phase, no zero-point energy; closed-shell steps only; machine-learned potential)

(barrier, reaction energy; kJ/mol)
C/C=C1\CNOOC1(C)O>>C/C=C1\C[NH+]([O-])OC1(C)O  87 ± 9  -66 ± 3
C[C@@H]1C[C@H](N=O)N1C>>CC1CC=[N+]([O-])N1C  197 ± 9  -58 ± 2
CS(=O)C[O-]>>[CH2-]OS(C)=O  203 ± 1  174 ± 2
[O-]Cc1ccc(C(F)(F)F)cc1>>[CH2-]Oc1ccc(C(F)(F)F)cc1  195 ± 4  141 ± 4
CC(C)P(CF)CCCS>>C=P(F)(CCCS)C(C)C  246 ± 3  -63 ± 3
C[C@@H]1CCON[C@](C)(Cl)S1>>CC1CC[NH+]([O-])C(C)(Cl)S1  271 ± 9  54 ± 3
[O-]CCO>>[CH2-]OCO  313 ± 8  197 ± 1
Nc1ccc(C[O-])cc1>>[CH2-]Oc1ccc(N)cc1  224 ± 3  156 ± 3
[O-]CC(F)F>>[CH2-]OC(F)F  295 ± 2  117 ± 2
[O-]Cc1ccc(Cl)cc1>>[CH2-]Oc1ccc(Cl)cc1  208 ± 3  149 ± 3
C[C@@H]1C[C@](O)(S)O1>>CC1C[C-](O)[SH+]O1  228 ± 2  177 ± 2
O=C1CCN2CCN1S2>>[O-]C1=N[S+]2CCN2CC1  265 ± 9  96 ± 3